Isomers, calculated energies in kJ/mol (electronic energies, gas phase; best shapes found; ±3 kJ/mol)

COC(S)(C=O)C(C)=O  0
CO[C@]1(C(C)=O)S[C@H]1O  2
CO[C@]1(C=O)S[C@@]1(C)O  11